Calculated reactions, lowest barriers found (electronic energies, gas phase; products apart; closed-shell steps only)

S=C1[C@@H]2NN[C@H]1N2

| product | barrier (kcal/mol) | reaction energy (kcal/mol) |
|---|---|---|
| [S-][C@@]12C=[NH+]N[C@@H]1N2 | 15.1 ± 0.5 | 10.5 ± 0.5 |
| N=[NH+]C1NC=C1[S-] | 41.0 ± 0.7 | 24.5 ± 2.1 |


C=C1[C@@H](C)[C@]1(N)/N=C/C

| product | barrier (kcal/mol) | reaction energy (kcal/mol) |
|---|---|---|
| C=CN[C@]1(N)C(=C)[C@H]1C | 71.8 ± 0.6 | 6.2 ± 0.6 |


BNCC(=C=CNC)OC

| product | barrier (kcal/mol) | reaction energy (kcal/mol) |
|---|---|---|
| BNC/C(=C\C=N\C)OC | 44.1 ± 0.7 | -19.9 ± 0.7 |
| BNCC#CCNC.C=O | 51.7 ± 0.7 | 20.5 ± 0.7 |
| BNCC(=O)/C(C)=C/NC | 65.2 ± 0.7 | -41.3 ± 0.7 |
| BN=C.CNCC#COC | 74.8 ± 0.7 | 49.7 ± 0.7 |
| BNC=C=C=CNC.CO | 83.7 ± 0.7 | 25.5 ± 0.7 |
| BN1CC(OC)=C1CNC | 92.3 ± 0.7 | 4.9 ± 0.7 |


C=C(C)C(C=O)C(O)=S

| product | barrier (kcal/mol) | reaction energy (kcal/mol) |
|---|---|---|
| C=C(C)C(C=O)C(=O)S | 31.0 ± 0.7 | -1.1 ± 0.6 |
| CC(C)=CC=O.O=C=S | 32.6 ± 0.6 | -15.2 ± 0.6 |
| C=C(C)C1=C(O)SC1O | 61.0 ± 0.7 | 13.0 ± 0.6 |
| C=C1C[C@@](O)(S)[C@@H]1C=O | 61.6 ± 2.1 | 19.4 ± 0.6 |
| C=C1C[C@@H](O)[C@@H]1C(O)=S | 63.1 ± 0.6 | 12.4 ± 0.6 |


C=CC(N)(OC)SSC

| product | barrier (kcal/mol) | reaction energy (kcal/mol) |
|---|---|---|
| C=CC(N)(OC)S(C)=S | 33.6 ± 0.6 | 14.4 ± 0.6 |
| C/C=C(\N)SSC.C=O | 48.7 ± 0.6 | 8.3 ± 0.6 |
| C=CC(=N)SSC.CO | 56.7 ± 0.6 | 9.0 ± 0.6 |
| C=C=C(N)SSC.CO | 63.4 ± 0.6 | 32.0 ± 0.7 |


C=NC(=O)/C(C)=C(\O)CN

| product | barrier (kcal/mol) | reaction energy (kcal/mol) |
|---|---|---|
| C=N.CC(=C=O)C(=O)CN | 29.0 ± 0.7 | 23.9 ± 0.7 |
| CC1(C(=O)CN)CNC1=O | 52.5 ± 0.7 | -8.8 ± 0.7 |
| CN1C(=O)C1(C)/C(O)=C/N | 66.7 ± 0.7 | 27.1 ± 0.7 |
| C=NC(=O)C(C)=C=O.CN | 98.2 ± 0.7 | 20.9 ± 0.7 |